Computed reactions and their energies (electronic energies, gas phase; reactants and products apart; closed-shell steps only; from a machine-learned potential, ±0.04 eV)

product, reaction energy (eV)

C/N=C1\N=CC1=O.C[C@@H](N)[C@@H](N)F
C/N=C1\N=C[C@]1(F)O[C@H](N)[C@@H](C)N	-0.37
C=N/C(=N\C)C(=O)N[C@H](C)[C@@H](N)F	-2.02
C/N=C1\N[C@H](N[C@@H](F)[C@@H](C)N)C1=O	-0.97  (addition)
C=C(C)C(F)(C#CC)N(C)C
C=C=C.CC=C=C(F)N(C)C	1.83
FC1=C=[PH]=C1Cl.FC1C=CS1
F[C@@H]1SC[C@H]1[C@@]1(F)C2=P[C@]21Cl	-1.92